Lowest calculated barriers found (electronic energies, gas phase; reactants and products apart; closed-shell steps only; machine-learned potential)

From NC/N=C(\S)Cl.O=C=C=NO
  N#CC(=O)N(CN)C(O)(S)Cl   reaction energy -87.0 ± 0.8 kcal/mol, activation energy 12.2 ± 0.9 kcal/mol

---

From O=C=C1OCP1
  O=C1COC1=P   reaction energy -17.2 ± 0.4 kcal/mol, activation energy 40.1 ± 2.0 kcal/mol
  C=O.O=C=C=P   reaction energy 8.0 ± 0.4 kcal/mol, activation energy 50.1 ± 2.2 kcal/mol
  O=C1PC12CO2   reaction energy 11.5 ± 0.4 kcal/mol, activation energy 56.7 ± 0.5 kcal/mol
  O=C=C=PCO   reaction energy -17.6 ± 0.4 kcal/mol, activation energy 61.9 ± 0.5 kcal/mol
  O=C1[C@H]2O[C@@H]1P2   reaction energy 6.0 ± 0.4 kcal/mol, activation energy 81.6 ± 0.6 kcal/mol

---

From C=C(C)C(N)(S)CC
  C=C(C)C([NH3+])([S-])CC   reaction energy 20.5 ± 0.6 kcal/mol, activation energy 32.4 ± 0.6 kcal/mol
  C=C(C)C(N)=S.CC   reaction energy 2.1 ± 0.6 kcal/mol, activation energy 74.2 ± 0.6 kcal/mol
  CCC1(S)NC1(C)C   reaction energy 7.5 ± 0.6 kcal/mol, activation energy 74.9 ± 0.6 kcal/mol
  C=C(C)/C(S)=C\C.N   reaction energy 13.8 ± 0.6 kcal/mol, activation energy 82.5 ± 0.6 kcal/mol

---

From C=C(CCSC)OC
  COC1(C)CCSC1   reaction energy -15.6 ± 0.6 kcal/mol, activation energy 82.2 ± 2.1 kcal/mol
  C=C=CCSC.CO   reaction energy 33.5 ± 0.6 kcal/mol, activation energy 84.1 ± 0.6 kcal/mol
  C#CCCSC.CO   reaction energy 35.3 ± 0.6 kcal/mol, activation energy 84.4 ± 0.6 kcal/mol
  CSCCC1CCO1   reaction energy 5.1 ± 0.6 kcal/mol, activation energy 85.2 ± 0.6 kcal/mol
  C=C1CCSC1.CO   reaction energy 3.9 ± 0.6 kcal/mol, activation energy 96.4 ± 0.6 kcal/mol

---

From C/C=N/[C@H](CC)[C@H](S)CC
  CC[C@H]1N[C@@H](C)S[C@@H]1CC   reaction energy -14.4 ± 0.7 kcal/mol, activation energy 30.4 ± 0.7 kcal/mol
  CCC1=N[C@H](C)S[C@@H]1CC.[H][H]   reaction energy 9.5 ± 0.7 kcal/mol, activation energy 76.4 ± 0.7 kcal/mol
  C/C=N/C(C=S)CC.CC   reaction energy 22.1 ± 0.7 kcal/mol, activation energy 81.1 ± 0.7 kcal/mol

---

From C=C(C)[C@H]1S[C@@H]1Cl
  CC(C)=CC(=S)Cl   reaction energy -7.0 ± 0.5 kcal/mol, activation energy 59.2 ± 2.1 kcal/mol

---

From CCN([SiH2]O)[C@H]1CS[C@H]1C
  C=CN(CC)[SiH2]O.CC=S   reaction energy 23.2 ± 0.7 kcal/mol, activation energy 63.8 ± 2.1 kcal/mol
  C=CC(CS)N(CC)[SiH2]O   reaction energy 6.1 ± 0.7 kcal/mol, activation energy 66.4 ± 2.1 kcal/mol
  CC/N=C\CSC(C)[SiH2]O   reaction energy 17.9 ± 0.7 kcal/mol, activation energy 73.4 ± 0.7 kcal/mol
  C=C.C[C@@H]1SC[C@@H]1N[SiH2]O   reaction energy 18.6 ± 0.7 kcal/mol, activation energy 77.8 ± 0.7 kcal/mol

---

From CC1=C=NC(F)CO1
  C=CF.CC(=O)C#N   reaction energy -29.2 ± 0.6 kcal/mol, activation energy 26.8 ± 0.6 kcal/mol
  C=O.CC#C/N=C/F   reaction energy 6.2 ± 0.6 kcal/mol, activation energy 37.6 ± 0.6 kcal/mol
  CC1=C=NC=CO1.F   reaction energy 12.3 ± 0.6 kcal/mol, activation energy 70.7 ± 0.6 kcal/mol

---

From CC(C)C(F)(Cl)C(F)F
  CC(C)=C(F)C(F)F.Cl   reaction energy 18.8 ± 0.6 kcal/mol, activation energy 61.8 ± 0.6 kcal/mol
  CC(C)=C(Cl)C(F)F.F   reaction energy 13.5 ± 0.6 kcal/mol, activation energy 67.8 ± 0.6 kcal/mol
  CC(C)C(F)=C(F)F.Cl   reaction energy 28.1 ± 0.6 kcal/mol, activation energy 68.8 ± 0.6 kcal/mol
  CC(C)C(Cl)=C(F)F.F   reaction energy 20.1 ± 0.6 kcal/mol, activation energy 75.4 ± 0.6 kcal/mol
  C[C@H](Cl)[C@](C)(F)C(F)F   reaction energy -3.0 ± 0.6 kcal/mol, activation energy 85.8 ± 0.7 kcal/mol

---

From C=C1CCC(C)(Br)C1=O
  Br.C=C1CCC(=C)C1=O   reaction energy 22.4 ± 0.7 kcal/mol, activation energy 50.9 ± 0.7 kcal/mol
  Br.C=C1CC=C(C)C1=O   reaction energy 14.4 ± 0.7 kcal/mol, activation energy 51.8 ± 0.6 kcal/mol
  C=C1CCC(CBr)C1=O   reaction energy 3.0 ± 0.6 kcal/mol, activation energy 69.8 ± 0.7 kcal/mol
  CC1(Br)CCC2=C1OC2   reaction energy 47.1 ± 0.6 kcal/mol, activation energy 71.9 ± 0.6 kcal/mol
  C=C(Br)CCC(C)=C=O   reaction energy 27.4 ± 0.6 kcal/mol, activation energy 79.5 ± 0.6 kcal/mol
  C=C(Br)CCC(=C)C=O   reaction energy 23.0 ± 0.6 kcal/mol, activation energy 86.9 ± 0.6 kcal/mol
  C[C@]12CC[C@](Br)(C1)C2=O   reaction energy 13.6 ± 0.6 kcal/mol, activation energy 98.0 ± 0.7 kcal/mol

---

From C#CC(=C)C(=O)C(C)C
  C#CC(C)=C=O.C=CC   reaction energy 31.1 ± 0.4 kcal/mol, activation energy 67.8 ± 0.4 kcal/mol
  C=C1CC(C)C(=O)C1=C   reaction energy -31.5 ± 0.4 kcal/mol, activation energy 68.6 ± 2.0 kcal/mol

---

From C#COC1CCC1(C)C
  C=C=O.CC1(C)C=CC1   reaction energy -9.5 ± 0.4 kcal/mol, activation energy 35.4 ± 0.4 kcal/mol
  C=C1O[C@H]2C[C@@H]1C2(C)C   reaction energy -29.5 ± 0.4 kcal/mol, activation energy 83.4 ± 2.0 kcal/mol